[1,3] hydrogen shift: 6 computed examples (gas phase, electronic energies; closed-shell steps only; machine-learned potential)

barrier in kcal/mol
- CCC(=S)C(S)(CC)NC → CCC(=S)C([S-])(CC)[NH2+]C: 28.0 ± 0.7
- CCC[O-] → C[CH-]CO: 39.5 ± 0.3
- COC1=C(ON)C(=O)NC1 → COC1=C(ON)C(O)=NC1: 58.5 ± 0.7
- CC1=NCCP2CC2(C)C1=S → C=C1NCCP2CC2(C)C1=S: 63.1 ± 0.8
- CCC(F)(CN)C(C)=N → C=C(N)C(F)(CC)CN: 72.7 ± 0.6
- CNC1=NC1 → C/N=C1\CN1: 77.0 ± 0.4